Computed reactions and their energies (electronic energies, gas phase; reactants and products apart; closed-shell steps only)

From CC(C)=C=CC(=O)CO

| product | reaction energy (kJ/mol) | kind |
|---|---|---|
| CC(C)=C=CC1(O)CO1 | 100 ± 2 |  |
| C=O.CC(C)=C=CC=O | 109 ± 2 | loss of formaldehyde |

From C=CNC(C=C)C(C)C

| product | reaction energy (kJ/mol) | kind |
|---|---|---|
| CC(C)/C=C\CCC=N | -29 ± 3 | [3,3] sigmatropic shift |
| C=CC(/N=C/C)C(C)C | -28 ± 3 | [1,3] hydrogen shift |
| C/C=C\C(C)C.C=C=N | 84 ± 3 |  |
| C=C=CC(C)C.CC=N | 104 ± 3 |  |
| C=CN1[C@@H](C(C)C)[C@H]1C | 26 ± 3 |  |

From CS[C@H]1C(F)=C(O)[C@H]1C

| product | reaction energy (kJ/mol) | kind |
|---|---|---|
| C/C=C(O)\C(F)=C\SC | -31 ± 3 | ring opening |
| C/C=C(O)/C(F)=C\SC | -45 ± 3 | ring opening |
| C=S.C[C@H]1C=C(F)[C@@H]1O | 125 ± 3 |  |
| CS[C@H]1C(=C=O)[C@H]1C.F | 60 ± 3 | loss of hydrogen fluoride |
| CCC(SC)C(F)=C=O | 8 ± 3 |  |

From C=C=C1SC1=S.O=C=CC=S

| product | reaction energy (kJ/mol) | kind |
|---|---|---|
| C=C1SC(C=C=O)SC1=C=S | -207 ± 3 |  |
| C=C=C1SC12SC=CC(=O)S2 | -172 ± 3 | [4+2] cycloaddition |
| C=C(C(=O)/C=C\[S-])C(=S)C#[S+] | -94 ± 9 |  |
| C=C1C2=C(SC(=O)C1C=S)S2 | -102 ± 3 | [4+2] cycloaddition |

From C=CC(N/C=C\F)C(C)=O

| product | reaction energy (kJ/mol) | kind |
|---|---|---|
| CC(=O)/C=C/CC(F)C=N | -55 ± 3 | [3,3] sigmatropic shift |
| CC(=O)/C=C\CC(F)C=N | -49 ± 3 | [3,3] sigmatropic shift |
| C=C/C=C(/C)OC(F)C=N | 13 ± 3 | [3,3] sigmatropic shift |
| C=C[C@H]1N=C[C@H](F)[C@@]1(C)O | -48 ± 3 |  |
| CC(=O)[C@H]1[C@@H](C)N1/C=C\F | 34 ± 3 |  |

From COC(O)C(O)=S

| product | reaction energy (kJ/mol) | kind |
|---|---|---|
| COC(O)C(=O)S | -9 ± 2 | [1,3] hydrogen shift |
| CO.O=CC(O)=S | 61 ± 2 | loss of methanol |
| CO[C@H]1O[C@@]1(O)S | 105 ± 2 |  |
| C=O.O/C=C(\O)S | 114 ± 2 | loss of formaldehyde |
| CO/C(O)=C(\O)S | 62 ± 2 | [1,3] hydrogen shift |

From C=CCN/C=C/CC

| product | reaction energy (kJ/mol) | kind |
|---|---|---|
| C=CCC(C=N)CC | -31 ± 2 | [3,3] sigmatropic shift |
| C=CC/N=C/CCC | -14 ± 2 | [1,3] hydrogen shift |
| CCC(C=N)C1CC1 | -8 ± 2 |  |

From C=CC(C#CC)N/C=C/C1CCC1

| product | reaction energy (kJ/mol) | kind |
|---|---|---|
| C=CC=C=C(C)C(C=N)C1CCC1 | -55 ± 4 | [3,3] sigmatropic shift |

From C=C[C@]1(C)C[C@H]1N

| product | reaction energy (kJ/mol) | kind |
|---|---|---|
| CC1=CCCC1N | -107 ± 2 | [1,3] shift of a group |
| C=C(N)/C(C)=C\C | -58 ± 2 |  |
| C=C[C@]1(C)[CH-][C@H]1[NH3+] | 296 ± 2 | [1,3] hydrogen shift |

From CCCC(O)S[SiH2]NO

| product | reaction energy (kJ/mol) | kind |
|---|---|---|
| CCCC(O)SN[SiH2]O | -226 ± 3 |  |
| CCCC=S.ON[SiH2]O | 18 ± 3 |  |
| CCC[C@H](O)S[Si@H](N)O | -373 ± 3 |  |
| CCCC=O.ON[SiH2]S | 54 ± 3 |  |
| CCC[C@H]1O[Si@H](NO)S1.[H][H] | -19 ± 3 | loss of hydrogen |
| CC/C=C\O.ON[SiH2]S | 90 ± 3 |  |
| CCC[C@H](O)S[Si@@H]1NO1.[H][H] | 63 ± 3 | loss of hydrogen |
| CCC.O=CS[SiH2]NO | 42 ± 3 |  |

From C=CC(N/C=C/OC(C)=O)C(C)=O

| product | reaction energy (kJ/mol) | kind |
|---|---|---|
| CC(=O)O/C=C/N1[C@H](C)[C@H]1C(C)=O | 44 ± 4 |  |

From C=C1[BH2-]O/C(=[S+]/C=S)C1

| product | reaction energy (kJ/mol) | kind |
|---|---|---|
| C=C1BOC(SC=S)C1 | -155 ± 3 | hydrogen shift |
| C=C1BOC(SC=S)=C1.[H][H] | -20 ± 3 | loss of hydrogen |